Easiest reactions found, calculated (gas phase, no zero-point energy; products apart; closed-shell steps only)

Start: N#CC(=S)CCBr

| product | barrier (kJ/mol) | reaction energy (kJ/mol) | kind |
|---|---|---|---|
| [C-]#[N+]C(=S)CCBr | 232 ± 2 | 80 ± 2 | [1,2] shift of a group |
| Br.C=CC(=S)C#N | 239 ± 2 | 68 ± 2 | loss of hydrogen bromide |
| N#C/C(S)=C\CBr | 253 ± 2 | -3 ± 2 | [1,3] hydrogen shift |
| C=CBr.N=C=C=S | 319 ± 2 | 268 ± 9 |  |
| N=C1C(=S)CC1Br | 414 ± 2 | 70 ± 2 |  |